Computed reactions, easiest found (electronic energies, gas phase; relative to separate molecules; products apart, ions in contact; closed-shell steps only)

reaction, reaction energy, barrier (kJ/mol)
C/C=C1\SCP2CC12C>>CCC1=C(C)CP=CS1  4 ± 3  282 ± 3
C/C=C1\SCP2CC12C>>C/C=C1\SC=PC1(C)C  9 ± 3  308 ± 9
COC([O-])(CN)OC>>COC.NCC(=O)[O-]  -77 ± 2  246 ± 2
C1OOC2=C1S2.N#CCCP>>PCC=C=N[C@]12OOC[C@H]1S2  -204 ± 3  55 ± 3
C=C(O)C(Br)(CC)CS>>C=S.CC/C(Br)=C(\C)O  102 ± 3  143 ± 3
C=C(O)C(Br)(CC)CS>>Br.C=C(O)/C(=C/C)CS  76 ± 3  189 ± 3
C=C(O)C(Br)(CC)CS>>CC[C@]1(Br)CS[C@@]1(C)O  -23 ± 3  207 ± 3
C=C(O)C(Br)(CC)CS>>Br.C=C(O)/C(=C\S)CC  81 ± 3  216 ± 3